Loss of carbon monoxide, calculated reaction energy and barrier (gas phase, electronic energies; products apart; closed-shell steps only; from a machine-learned potential)

reaction energy, barrier in kcal/mol
CC(C)(C)C1COC1=O | CC(C)(C)C1CO1.[C-]#[O+] | 29.0 ± 0.4 | 88.7 ± 0.4
NC(=O)C(=O)C1CCCCO1 | NC(=O)C1CCCCO1.[C-]#[O+] | -0.6 ± 0.8 | 67.2 ± 0.8
O=C1OCC1OC(F)(F)F | O=CCOC(F)(F)F.[C-]#[O+] | 3.9 ± 0.7 | 74.8 ± 0.7
C[Si](C)(C)C1COC1=O | C[Si](C)(C)C1CO1.[C-]#[O+] | 34.5 ± 0.6 | 91.7 ± 0.6
C#CC1COC1=O | C#CCC=O.[C-]#[O+] | 4.8 ± 0.3 | 75.8 ± 0.3
O=C1OCC1CCl | O=CCCCl.[C-]#[O+] | 5.6 ± 0.5 | 84.3 ± 0.5
COC(=O)C1COC1=O | COC(=O)CC=O.[C-]#[O+] | 5.5 ± 0.4 | 82.6 ± 0.5
C=CC1COC1=O | C=CCC=O.[C-]#[O+] | 6.4 ± 0.3 | 73.9 ± 0.3
O=C1OCC1c1ccc(F)cc1 | O=CCc1ccc(F)cc1.[C-]#[O+] | 5.9 ± 0.8 | 74.7 ± 0.8
CC(C)C1COC1=O | CC(C)C1CO1.[C-]#[O+] | 28.7 ± 0.3 | 89.4 ± 0.3
COC1COC1=O | COC1CO1.[C-]#[O+] | 21.8 ± 0.3 | 68.8 ± 0.3
C=CCC1COC1=O | C=CCC1CO1.[C-]#[O+] | 28.6 ± 0.3 | 89.9 ± 0.4